[3,3] sigmatropic shift: 10 computed examples (gas phase, no zero-point energy; closed-shell steps only; machine-learned potential)

(barrier, reaction energy; kJ/mol)
C=CC(CC(C)=O)OC(C)=O | CC(=O)C/C=C/COC(C)=O | 293 ± 2 | +3 ± 2
C=CC(C#CC)OC(=O)CCOC | C=CC=C=C(C)OC(=O)CCOC | 191 ± 2 | -10 ± 2
C=CC(CO)OC(=O)CBr | O=C(CBr)OC/C=C\CO | 178 ± 3 | +4 ± 3
C=COC(F)(OC)C(=O)O | CO/C(F)=C(/O)OCC=O | 256 ± 3 | +140 ± 3
C=CC(C#N)OC(=O)COC | COCC(=O)OC/C=C\C#N | 187 ± 3 | -22 ± 3
C=CC(NC(C)=O)OC(C)=O | CC(=O)N/C=C/COC(C)=O | 158 ± 3 | -2 ± 3
C#C[C@@]1(C)C(C(=O)F)=C[C@@H]1C | CC1=C=COC(F)=C=CC1C | 248 ± 3 | +148 ± 3
C=CC(C#N)OC(=O)Cc1ccco1 | N#C/C=C\COC(=O)Cc1ccco1 | 185 ± 4 | -24 ± 4
C=CC(OC(C)=O)OC(=O)CC#CC | CC#CCC(=O)OC/C=C\OC(C)=O | 178 ± 2 | +9 ± 2
C=NCC(C)/C(C)=C/N | C=NCC(N)/C(C)=C\C | 171 ± 3 | +15 ± 3